Loss of hydrogen sulfide, calculated barrier and reaction energy (gas phase, no zero-point energy; products apart; closed-shell steps only; machine-learned potential)

barrier, reaction energy in kJ/mol
C/C=C/C(N)(O)S>>C/C=C/C(N)=O.S  99 ± 2  -33 ± 2
COCC(C)(C)C(C)(O)S>>COCC(C)(C)C(C)=O.S  187 ± 3  26 ± 3
S=C(Br)C1NN1S>>S.S=C(Br)C1N=N1  213 ± 9  -9 ± 2
COCC(C)(C)C(C)(O)S>>C=C(O)C(C)(C)COC.S  227 ± 3  76 ± 3
NN1CC[C@]1(C=O)[C@@H](P)S>>NN1CCC1(C=O)C=P.S  258 ± 3  86 ± 3
O=C=C1[C@@H](Br)C[C@H]1S>>O=C=C1C=CC1Br.S  271 ± 2  110 ± 2